Calculated relative energies of isomers, kcal/mol (electronic energies, gas phase; best shapes found; machine-learned potential, ±0.6 kcal/mol)

| isomer | energy |
|---|---|
| N/C=C/C(=N\O)OCN | 0.0 |
| N/C=C/C(N=O)OCN | 24.7 |
| N=C[C@@H]1[C@H](OCN)N1O | 30.7 |

| isomer | energy |
|---|---|
| CSC1C=CC(=O)O1 | 0.0 |
| CSC1=CCC(=O)O1 | 2.0 |
| CSC(=O)CC=C=O | 12.2 |
| CC(=C=O)CC(=O)S | 13.9 |
| COC(=S)CC=C=O | 26.5 |
| CSC(=O)CC#CO | 43.7 |